Loss of acetylene: 5 computed examples (gas phase, no zero-point energy; products apart; closed-shell steps only; from a machine-learned potential, ±2 kJ/mol)

(reaction energy, barrier; kJ/mol)
C#CSC=C(C)C | C#C.C=C(C)C=S | 83 | 219
BN(C)CC(O)(C#C)OC | BN(C)CC(=O)OC.C#C | -7 | 251
C#CC(F)(CNC)NCl | C#C.CNC/C(F)=N/Cl | 65 | 329
C#CC(C)(CC#CC)OCC | C#C.CC#C/C=C(\C)OCC | 70 | 337
C=COC(CC)CP | C#C.CCC(O)CP | 141 | 347